Loss of acetone, calculated (electronic energies, gas phase; products apart; closed-shell steps only)

barrier, reaction energy in kcal/mol
- CC(C)OCC(C)(C)O → CC(C)=O.COC(C)C: 98 ± 1, 15 ± 1
- C=NC(C)(C)OC(=O)Cl → C=NC(=O)Cl.CC(C)=O: 47 ± 1, 15 ± 1
- CC(C)(O)C1C=CO1 → C1=COC1.CC(C)=O: 55 ± 1, 16 ± 1
- C=C(C)OC(C)N(C)O → C=CN(C)O.CC(C)=O: 44 ± 1, 7 ± 1
- COC(C)(C)N=O → CC(C)=O.CN=O: 56 ± 1, 2 ± 1
- CC(C)OCC(C)(C)O → CC(C)(C)O.CC(C)=O: 91 ± 2, 1 ± 1